Isomers by computed energy, kJ/mol (gas phase, no zero-point energy; best shapes found; machine-learned potential, ±3 kJ/mol)

isomer,energy
CC(Cl)OCB(O)O,0
COCC(Cl)B(O)O,22
OB(O)COCCCl,34

isomer,energy
C=C1C[C@H](C)C[C@@H]1OC,0
C=C(C)/C(=C/CC)OC,43
C=C(C)C(/C=C/C)OC,58
C=C1C[C@H](CC)[C@@H]1OC,87

isomer,energy
C[Si]1(Cl)NC=NCC1=S,0
C[Si]1(Cl)N=CNCC1=S,7
C[Si@]1(Cl)N=CN2C[C@]21S,97

isomer,energy
COCc1ccc(N)cc1,0
NC1=C[C@H]2COC[C@@H]2C=C1,85
COCC1C=CC(=N)C=C1,104
COCC1=CCC(=N)C=C1,112